Computed activation energies (gas phase, electronic energies; relative to the pair in contact; from a machine-learned potential)

reactant: C=C[O-].O=C=NCCF
product: C=CO/C([O-])=N\CCF
barrier: 6 ± 3 kJ/mol

reactant: C=C[O-].O=C=NCCF
product: C=C=O.[O-]/C=N/CCF
barrier: 92 ± 3 kJ/mol

reactant: C=C[O-].O=C=NCCF
product: C=COCCF.N#C[O-]
barrier: 109 ± 3 kJ/mol

---

reactant: C=C[O-].O=C=NCc1ccc(Cl)cc1
product: C=CO/C([O-])=N\Cc1ccc(Cl)cc1
barrier: 15 ± 4 kJ/mol

reactant: C=C[O-].O=C=NCc1ccc(Cl)cc1
product: C=COCc1ccc(Cl)cc1.N#C[O-]
barrier: 109 ± 4 kJ/mol

reactant: C=C[O-].O=C=NCc1ccc(Cl)cc1
product: C=COc1ccc(Cl)cc1.C=N[C-]=O
barrier: 288 ± 4 kJ/mol

---

reactant: CC(=O)[O-].O=C=NCc1ccc(C(F)(F)F)cc1
product: CC(=O)O/C([O-])=N\Cc1ccc(C(F)(F)F)cc1
barrier: 27 ± 5 kJ/mol

reactant: CC(=O)[O-].O=C=NCc1ccc(C(F)(F)F)cc1
product: CC(=O)OCc1ccc(C(F)(F)F)cc1.N#C[O-]
barrier: 263 ± 5 kJ/mol